Hydrogen shift, calculated barrier and reaction energy (gas phase, no zero-point energy; closed-shell steps only; ±3 kJ/mol)

(barrier, reaction energy; kJ/mol)
C[N+]1=CC(N)C(C)(C)[CH-]1 | CN1C=C(N)C(C)(C)C1 | 124 | -131
CC1=C(C)NCN(C)C1 | CC1=C(C)[N-]C[NH+](C)C1 | 230 | 150
NC/[NH+]=C/Cc1ccccc1 | NC/N=C/CC1=CCC=C[CH+]1 | 239 | 201
C=CN1COC=C(C)C1=S | C=C[N+]1=COCC(C)=C1[S-] | 277 | 117
O=NC1CCNC1 | O=NC1[CH-]C[NH2+]C1 | 309 | 247
C=C1[C@H]2OC[C@@H]1NO2 | C=C1[C@H]2O[CH-][C@@H]1[NH2+]O2 | 309 | 298
O=C1CCO[C@]12C[C@@H](F)O2 | [O-]C1=CC[OH+][C@]12C[C@@H](F)O2 | 311 | 262
C[C@H]1CNCO[C@H]1C | C[C-]1C[NH2+]COC1C | 331 | 302
NC1CCCN1CF | NC1C[CH-]C[NH+]1CF | 344 | 319
C[C@H]1CCN[C@H]1SS | C[C@H]1[CH-]C[NH2+][C@H]1SS | 348 | 328